Lowest calculated barriers found (gas phase, no zero-point energy; reactants and products apart; closed-shell steps only; from a machine-learned potential)

Reactions of C[Si@H]1C2=NCC[C@H]1O2

| product | barrier (kJ/mol) | reaction energy (kJ/mol) | kind |
|---|---|---|---|
| [C-]#[N+]CC[C@H]1O[Si@@H]1C | 51 ± 2 | -119 ± 2 |  |
| C/[SiH]=C/CCN=C=O | 110 ± 2 | -117 ± 3 |  |

Reactions of O=C(Br)C(=S)[SiH]1COC1

| product | barrier (kJ/mol) | reaction energy (kJ/mol) | kind |
|---|---|---|---|
| O=C1SC1[Si]1(Br)COC1 | 155 ± 3 | -146 ± 3 |  |
| O=C(Br)C1S[Si]12COC2 | 193 ± 3 | -114 ± 3 |  |
| C=O.C=[SiH]C(=S)C(=O)Br | 209 ± 9 | 113 ± 3 | retro-[2+2] cycloaddition |
| O=C(Br)C(S)=[Si]1COC1 | 213 ± 9 | 20 ± 3 | [1,3] hydrogen shift |
| O/C(Br)=C1/S[Si]12COC2 | 228 ± 9 | -18 ± 3 |  |
| O=C1OC[SiH](CBr)C1=S | 254 ± 3 | -128 ± 3 |  |

Reactions of C=C1COC(NO)=C=C1Cl

| product | barrier (kJ/mol) | reaction energy (kJ/mol) | kind |
|---|---|---|---|
| C=C1CO/C(=[NH+]/[O-])C=C1Cl | 5 ± 3 | -143 ± 3 | [1,4] hydrogen shift |
| C=C(CNO)C(Cl)=C=C=O | 213 ± 3 | -52 ± 3 |  |
| C=C(CO)C(Cl)=C=C=NO | 229 ± 3 | 5 ± 3 |  |
| CC12CO/C(=N\O)C1=C2Cl | 234 ± 3 | 44 ± 3 |  |

Reactions of NC1NC1=S.O=c1cco[nH]1

| product | barrier (kJ/mol) | reaction energy (kJ/mol) | kind |
|---|---|---|---|
| N[C@H]1N[C@@]1(S)Oc1ccon1 | 32 ± 3 | -80 ± 3 | addition |

Reactions of BC(=C)C1=CC1.FC1C=CS1

| product | barrier (kJ/mol) | reaction energy (kJ/mol) | kind |
|---|---|---|---|
| BC1=C2C[C@H]2[C@@H]2S[C@@H](F)[C@@H]2C1 | 65 ± 3 | -238 ± 3 | [4+2] cycloaddition |

Reactions of CCC(=N)C(S)=C(C)C

| product | barrier (kJ/mol) | reaction energy (kJ/mol) | kind |
|---|---|---|---|
| C=C(C)/C(S)=C(\N)CC | 199 ± 3 | 10 ± 3 | [1,5] hydrogen shift |
| CCC(=N)C1SC1(C)C | 220 ± 9 | -15 ± 3 |  |
| CCC1(N)SC1=C(C)C | 224 ± 3 | 16 ± 3 |  |
| C=C.CC(C)C(S)=C=N | 291 ± 3 | 163 ± 3 | loss of ethylene |
| CC.CC(C)=C(S)C#N | 424 ± 3 | 24 ± 3 | loss of ethane |

Reactions of FC(Br)CB1NO1

| product | barrier (kJ/mol) | reaction energy (kJ/mol) | kind |
|---|---|---|---|
| C=CBr.FB1NO1 | 115 ± 2 | -38 ± 2 |  |
| O=BNCC(F)Br | 118 ± 9 | -264 ± 2 |  |
| Br.F/C=C/B1NO1 | 218 ± 2 | 71 ± 2 | loss of hydrogen bromide |
| Br/C=C/B1NO1.F | 257 ± 2 | 52 ± 2 | loss of hydrogen fluoride |

Reactions of C=C[C@]1(CC)CC[C@H]1C

| product | barrier (kJ/mol) | reaction energy (kJ/mol) | kind |
|---|---|---|---|
| C=CC.C=CC(=C)CC | 324 ± 9 | 70 ± 2 | retro-[2+2] cycloaddition |
| C=C/C(=C/C)CCCC | 401 ± 2 | -31 ± 2 |  |
| C=CC(C=C)(CC)CC | 427 ± 2 | 0 ± 2 |  |